[R]C=CC1CC1: computed barriers for 14 substituents R (electronic energies, gas phase; closed-shell steps only; lowest routes found; from a machine-learned potential)

R = aminomethyl: NC/C=C/C1CC1 → C=C/C=C\CCN

| R | barrier (kcal/mol) | reaction energy (kcal/mol) |
|---|---|---|
| dimethylamino | 56.1 ± 0.6 | -4.1 ± 0.6 |
| isopropenyl | 57.2 ± 2.0 | -4.7 ± 0.3 |
| bromo | 59.1 ± 2.0 | -9.7 ± 0.4 |
| trimethylsilyl | 59.9 ± 2.1 | -10.2 ± 0.6 |
| silyl | 60.2 ± 2.0 | -9.4 ± 0.4 |
| dimethylphosphino | 60.3 ± 2.1 | -9.5 ± 0.6 |
| aminomethyl | 60.8 ± 0.5 | -8.7 ± 0.5 |
| acetamido | 61.0 ± 2.1 | -5.2 ± 0.6 |
| propargyl | 61.1 ± 2.0 | -9.2 ± 0.3 |
| tert-butyl | 61.2 ± 0.4 | -8.4 ± 0.4 |
| cyclobutyl | 62.4 ± 2.0 | -8.3 ± 0.4 |
| ethyl | 62.7 ± 2.0 | -7.8 ± 0.3 |
| methoxy | 63.5 ± 2.0 | -4.4 ± 0.3 |
| trifluoromethoxy | 64.0 ± 2.1 | -7.9 ± 0.7 |